Lowest calculated barriers found (gas phase, electronic energies; products apart; closed-shell steps only; machine-learned potential)

From NC1=CC(O)CC1

| product | barrier (kcal/mol) | reaction energy (kcal/mol) | kind |
|---|---|---|---|
| NC1=CCC=C1.O | 56.8 ± 0.6 | 11.5 ± 0.5 | loss of water |
| N[C@]12CC[C@H](C1)O2 | 63.9 ± 0.5 | 15.5 ± 0.5 |  |
| C=C(N)CCC=O | 65.9 ± 0.5 | 7.3 ± 0.5 |  |
| N[C@H]1CC[C@@H]2O[C@H]12 | 81.8 ± 0.5 | 16.9 ± 0.5 |  |
| CC/C(N)=C\C=O | 87.2 ± 0.5 | 2.2 ± 0.5 |  |
| N=C1C=C(O)CC1.[H][H] | 91.2 ± 0.5 | 23.9 ± 0.5 | loss of hydrogen |
| CCC(O)C=C=N | 102.0 ± 0.5 | 23.8 ± 0.5 |  |

From COC(C)(F)C(C)C

| product | barrier (kcal/mol) | reaction energy (kcal/mol) | kind |
|---|---|---|---|
| C=C(OC)C(C)C.F | 48.6 ± 0.6 | 18.9 ± 0.6 | loss of hydrogen fluoride |
| COC(C)=C(C)C.F | 51.8 ± 0.6 | 22.2 ± 0.6 | loss of hydrogen fluoride |
| C=C(F)C(C)C.CO | 74.0 ± 0.6 | 26.2 ± 0.6 | loss of methanol |
| C=O.CC(C)C(C)F | 96.2 ± 2.1 | 19.0 ± 0.6 | loss of formaldehyde |
| COC(C)(C)C(C)F | 108.5 ± 0.6 | 7.9 ± 0.6 |  |

From C=NC(=C)C(=N)ONCC

| product | barrier (kcal/mol) | reaction energy (kcal/mol) | kind |
|---|---|---|---|
| C=NC(=C)C(N)=O.CC=N | 36.0 ± 0.7 | -36.5 ± 0.7 |  |
| CCNOC(=N)C1=NCC1 | 38.3 ± 0.7 | 3.2 ± 0.7 | ring closure (ring of 4) |
| C=N/C(C)=C(\[NH-])O/[NH+]=C/C | 57.7 ± 0.7 | 52.0 ± 2.1 | [1,6] hydrogen shift |
| C#[N+][C-](C)C(=N)ONCC | 58.6 ± 0.7 | 23.9 ± 0.7 | [1,4] hydrogen shift |
| C=NC(=C)C(=N)O.CC=N | 60.0 ± 0.7 | -24.2 ± 0.7 |  |
| C=NC1(C)N=C1ONCC | 69.2 ± 0.7 | 27.6 ± 0.7 |  |
| C=N[C@]1(C)C(=N)ON[C@H]1C | 76.0 ± 2.1 | -14.6 ± 0.7 |  |

From CC#CNC(=O)N[N+](=O)[O-]

| product | barrier (kcal/mol) | reaction energy (kcal/mol) | kind |
|---|---|---|---|
| CC#CNC(=O)/N=[N+](\[O-])O | 37.4 ± 0.7 | 8.8 ± 0.7 | [1,3] hydrogen shift |
| CC1=C=[NH+]C(=O)NN([O-])O1 | 42.5 ± 2.1 | 41.9 ± 2.1 | ring closure (ring of 7) |
| CC#CN=C=O.N=[N+]([O-])O | 47.0 ± 0.7 | 20.8 ± 0.7 |  |
| CC#CNC(=N)O[N+](=O)[O-] | 47.5 ± 0.7 | 27.1 ± 0.7 | [1,3] shift of a group |